[1,5] hydrogen shift, calculated barrier and reaction energy (gas phase, electronic energies; closed-shell steps only; machine-learned potential, ±0.7 kcal/mol)

(barrier, reaction energy; kcal/mol)
C=C(C)/C(Cl)=C(/C)O | CC(=O)C(Cl)=C(C)C | 22.5 | -9.6
C=C=c1[nH]nnc1=C | C=C=C1N=NN=C1C | 94.1 | -6.1
C#C/C(CC(C)N)=N\C=C | C=C=NC(=C=C)CC(C)N | 51.2 | 10.3
C=C(C)/C(=N/C)C(=O)F | C=N/C(C(=C)C)=C(\O)F | 48.8 | 16.8
Brc1cc(C2CO2)on1 | BrC1=C/C(=C2/CO2)ON1 | 102.8 | 42.3
Sc1cc(-c2ccccc2)no1 | S=c1cc(-c2ccccc2)[nH]o1 | 88.0 | 6.8